Lowest calculated barriers found (gas phase, electronic energies; reactants and products apart; closed-shell steps only)

reaction, barrier, reaction energy (kJ/mol)
CCC/C=C(\CC)NS>>CCCC/C(CC)=[NH+]/[S-]  207 ± 3  -23 ± 3
CCC/C=C(\CC)NS>>CCCC/C(CC)=N/S  236 ± 3  -31 ± 3
O/C=C(/C[SiH3])CS>>C=C(C=O)C[SiH3].S  146 ± 2  +38 ± 2
O/C=C(/C[SiH3])CS>>C=C(C[SiH3])C(O)S  200 ± 2  +12 ± 2
O/C=C(/C[SiH3])CS>>C=C(CS)C(O)[SiH3]  224 ± 2  +36 ± 2
O/C=C(/C[SiH3])CS>>OCC1(CS)C[SiH2]1  244 ± 2  +51 ± 2
O/C=C(/C[SiH3])CS>>O=C/C(=C\S)C[SiH3].[H][H]  287 ± 2  +102 ± 2
C[C@H]1C=CPN[C@H]1NP>>CC(/C=C\PN)/C=N/P  234 ± 3  +64 ± 3
C[C@H]1C=CPN[C@H]1NP>>C[C@H]1C=CP[NH2+][C@H]1[N-]P  236 ± 3  +199 ± 3
C[C@H]1C=CPN[C@H]1NP>>CC(/C=C\PN)=C/NP  260 ± 3  +50 ± 3
C[C@H]1C=CPN[C@H]1NP>>C[C@H]1C[C@@H]2PN[C@H]1N2P  301 ± 3  -17 ± 3
C[C@H]1C=CPN[C@H]1NP>>CC1C=CPNC1=N.P  326 ± 3  +60 ± 3
C1=CCNSC=1.N/C(C=O)=C/S>>N/C(=C/[O-])C(S)C1=CCN[S+]=C1  18 ± 4  -104 ± 9
C1=CCNSC=1.N/C(C=O)=C/S>>NC(C=O)(C=S)C1=CSNCC1  31 ± 4  -219 ± 4
C1=CCNSC=1.N/C(C=O)=C/S>>N[C@](C=O)(C=S)[C@H]1C=CCNS1  37 ± 4  -205 ± 4
C1=CCNSC=1.N/C(C=O)=C/S>>N/C(=C/O)C(S)N1CC=C=CS1  119 ± 4  -10 ± 4
C[C@H]1CNN=C(F)[C@H]1Cl>>C=CC.N=N/C(F)=C/Cl  276 ± 3  +216 ± 3
C[C@H]1CNN=C(F)[C@H]1Cl>>C[C@@H](C=N)[C@H](Cl)C(=N)F  357 ± 3  -33 ± 3
C[C@H]1CNN=C(F)[C@H]1Cl>>CC1CNN=C=C1Cl.F  395 ± 3  +259 ± 3
C[C@@H](C(=O)C=O)[C@H](C)O>>C[C@H]1C(=O)[C@H](O)O[C@H]1C  157 ± 2  -32 ± 2
C[C@@H](C(=O)C=O)[C@H](C)O>>C[C@H]1C(=O)[C@@H](O)O[C@H]1C  164 ± 2  -28 ± 2
C[C@@H](C(=O)C=O)[C@H](C)O>>C/C=C(\O)C=O.C=CO  226 ± 2  +93 ± 2
C[C@@H](C(=O)C=O)[C@H](C)O>>C/C(=C1\O[C@@H]1O)[C@H](C)O  255 ± 2  +132 ± 2
C[C@@H](C(=O)C=O)[C@H](C)O>>C[C@@H]([C]O)[C@H](C)O.[C-]#[O+]  277 ± 2  +227 ± 2
C[C@@H](C(=O)C=O)[C@H](C)O>>C/C(=C(\O)C=O)C(C)O  309 ± 2  +6 ± 2
C[C@@H](C(=O)C=O)[C@H](C)O>>C=CC(C)C(=O)C=O.O  312 ± 2  +66 ± 2
C[C@@H](C(=O)C=O)[C@H](C)O>>CC=O.CCC(=O)C=O  364 ± 2  +59 ± 2
C[C@@H](C(=O)C=O)[C@H](C)O>>C.CC(C=O)C(=O)C=O  377 ± 2  +56 ± 2
C[C@H](Cl)[C@]1(N=O)CC[C@H]1C>>C=CCC/C(=N/O)C(C)Cl  176 ± 3  -59 ± 3
C[C@H](Cl)[C@]1(N=O)CC[C@H]1C>>C=C[C@]1(N=O)CC[C@H]1C.Cl  244 ± 3  +87 ± 3
C[C@H](Cl)[C@]1(N=O)CC[C@H]1C>>C[C@H]1[C@H](C)CC[C@]1(Cl)N=O  259 ± 3  -71 ± 3
C/C(Br)=C/N=C1\CS1>>CC1(Br)C=NC(=S)C1  146 ± 2  -120 ± 2
C/C(Br)=C/N=C1\CS1>>CC(=S)N=C=C(C)Br  213 ± 2  -3 ± 2
C/C(S)=C\C#N.OC/C=C/CS>>CC(=S)[C@H](C#N)[C@@H](CO)CCS  105 ± 4  -93 ± 4
C/C(S)=C\C#N.OC/C=C/CS>>CC(=S)[C@H](C#N)[C@H](CS)CCO  117 ± 4  -81 ± 4
C/C(S)=C\C#N.OC/C=C/CS>>C/C(S)=C\C(=N)C(/C=C\O)CS  169 ± 4  -40 ± 4
C/C(S)=C\C#N.OC/C=C/CS>>CC(S)(C=C=N)SC/C=C/CO  188 ± 4  +38 ± 4
C/C(S)=C\C#N.OC/C=C/CS>>C/C(S)=C\C(=N)SC/C=C/CO  198 ± 4  -30 ± 4
CC(CBr)OCCC=N>>C=CC=N.CC(O)CBr  274 ± 3  +47 ± 3
CC(CBr)OCCC=N>>CC(CBr)OC/C=C\N  295 ± 3  0 ± 3
CC(CBr)OCCC=N>>C=CCBr.N=CCCO  305 ± 3  +67 ± 3
CC(CBr)OCCC=N>>C[C@H](CBr)O[C@@H]1CCN1  334 ± 3  +39 ± 3
CC(CBr)OCCC=N>>CCCBr.N=CCC=O  368 ± 9  +27 ± 3
CC(CBr)OCCC=N>>C#N.CCOC(C)CBr  427 ± 3  +33 ± 3
C=CN(C)C(OC)=C(C)C>>C#C.C/N=C(\OC)C(C)C  293 ± 3  +131 ± 3
C=CN(C)C(OC)=C(C)C>>COC1=NC(C)CC1(C)C  355 ± 3  -158 ± 3
CC1=CC/C1=N/C(Cl)CF>>C=CC(C)=C=NC(Cl)CF  160 ± 3  +16 ± 3
CC1=CC/C1=N/C(Cl)CF>>CC1=C(/N=C/CF)CC1Cl  183 ± 3  -8 ± 3